Calculated relative energies of isomers, kcal/mol (electronic energies, gas phase; best shapes found; machine-learned potential, ±0.6 kcal/mol)

C=C/C(=N/N)C(=O)CCl < N=[N+]1CC/C1=C(\[O-])CCl < NN1CC=C1C(=O)CCl < NN1CC=C1/C(O)=C\Cl < NN1C=C/C1=C(\O)CCl
0.0, 19.6, 24.2, 28.7, 35.5

C=C(CN)P(N)SF < CC1(P(N)SF)CN1 < CC1(CN)NP1SF
0.0, 7.0, 10.2

C[C@H]1C(=O)[C@H](F)N[C@H]1C < C[C@H]1C(O)=C(F)N[C@H]1C < C/C=C(/C)NC(F)C=O < C/C=C(\O)C(F)/N=C/C < C=CNC(F)/C(O)=C/C
0.0, 17.6, 19.0, 19.7, 23.9

CCC(=N)C(=C=O)C(C)(C)C < C/C=C(\N)C(=C=O)C(C)(C)C < CC/N=C/C(=C=O)C(C)(C)C
0.0, 6.2, 6.8